Computed reactions, easiest found (gas phase, electronic energies; products apart; ±0.4 kcal/mol)

OCC(Br)CF
→ OCC(F)CBr: barrier 54.8 kcal/mol; energy change -0.9 kcal/mol
→ Br.O=CCCF: barrier 55.8 kcal/mol; energy change 10.9 kcal/mol
→ Br.OC/C=C\F: barrier 58.1 kcal/mol; energy change 22.9 kcal/mol
→ OC(CF)CBr: barrier 60.8 kcal/mol; energy change -0.8 kcal/mol
→ Br.O/C=C\CF: barrier 61.4 kcal/mol; energy change 17.9 kcal/mol
→ C=C(Br)CO.F: barrier 67.5 kcal/mol; energy change 14.4 kcal/mol
→ C=C(Br)CF.O: barrier 71.7 kcal/mol; energy change 14.8 kcal/mol
→ BrC1COC1.F: barrier 80.5 kcal/mol; energy change 25.6 kcal/mol
→ O=CC(Br)CF.[H][H]: barrier 94.8 kcal/mol; energy change 29.4 kcal/mol
→ C=O.FCCBr: barrier 99.5 kcal/mol; energy change 21.6 kcal/mol